Computed reactions, easiest found (gas phase, electronic energies; products apart; closed-shell steps only; ±1.6 kJ/mol)

reaction, barrier, reaction energy (kJ/mol)
C#C[C@H](CC)[C@H](C)CC>>C=C.C=C=CC(C)CC,246,+107